Calculated barriers (gas phase, electronic energies)

reaction, barrier (kJ/mol)
C[C@@]1(S)C[C@H](N)C1=C=S>>CC(=S)CC(N)C#CS,140 ± 3
C[C@@]1(S)C[C@H](N)C1=C=S>>C=C(S)CC(N)C#CS,156 ± 3
C[C@@]1(S)C[C@H](N)C1=C=S>>C[C@@]12C[C@H](N)[C@]1(C=S)S2,178 ± 9
C[C@@]1(S)C[C@H](N)C1=C=S>>CC(=S)CC(N)C=C=S,178 ± 3
C[C@@]1(S)C[C@H](N)C1=C=S>>CC1=C(C(=S)S)C(N)C1,185 ± 3
C[C@@]1(S)C[C@H](N)C1=C=S>>C=C(C)S.NC=C=C=S,197 ± 9
C[C@@]1(S)C[C@H](N)C1=C=S>>CC(=S)C(=C=S)C(C)N,295 ± 3
C=C=CC(F)C(=C)C>>C#CCC/C(C)=C\F,161 ± 2
C=C=CC(F)C(=C)C>>C#C[C@@H]1[C@@H](F)C1(C)C,196 ± 2
PS[C@@]1(OCS)C[C@@H]1S>>C=S.O[C@]1(SP)C[C@@H]1S,181 ± 3
PS[C@@]1(OCS)C[C@@H]1S>>C=O.PS[C@@]1(S)C[C@@H]1S,314 ± 3
PS[C@@]1(OCS)C[C@@H]1S>>OCS.PSC1=CC1S,324 ± 3